Calculated barriers (gas phase, no zero-point energy; closed-shell steps only; machine-learned potential)

product, barrier (kJ/mol)

Start: CN(C)C(=O)C[N+](=O)[O-]
CN(C)C(=O)/C=[N+](/[O-])O	252 ± 3  ([1,3] hydrogen shift)
C=[N+]([O-])OC(=O)N(C)C	261 ± 3  ([1,3] shift of a group)
CN(C)C(=O)CON=O	266 ± 3  ([1,2] shift of a group)
CN(C)C1(ON=O)CO1	298 ± 3
C=C(O[N+](=O)[O-])N(C)C	316 ± 9  ([1,3] shift of a group)
C=C=O.CN(C)[N+](=O)[O-]	324 ± 3  (loss of ketene)
C/N=C(\[O-])C[N+](=O)OC	392 ± 3  ([1,5] shift of a group)

Start: CC(=O)CF
C/C(O)=C\F	291 ± 2  ([1,3] hydrogen shift)
C=C(O)CF	293 ± 2  ([1,3] hydrogen shift)
CC1(F)CO1	333 ± 2
C=C1CO1.F	354 ± 2  (loss of hydrogen fluoride)
C[C@@H]1O[C@H]1F	355 ± 9
F.O=C1CC1	357 ± 2  (loss of hydrogen fluoride)
CCC(=O)F	372 ± 1
C.O=C=CF	383 ± 2  (loss of methane)
C=C=O.CF	389 ± 1  (loss of fluoromethane)

Start: CC(=O)C(=O)CCC(=O)O
CC1(O)OC(O)=CCC1=O	183 ± 2
CC(=O)C1(O)CCC(=O)O1	195 ± 2
CC(=O)C1(O)CC=C(O)O1	223 ± 2
CC1(O)O/C1=C/CC(=O)O	247 ± 2
C=C(O)C(=O)CCC(=O)O	304 ± 2  ([1,3] hydrogen shift)
CC(=O)/C(O)=C/CC(=O)O	310 ± 2  ([1,3] hydrogen shift)
CC(=O)C(=O)CC=C(O)O	318 ± 2  ([1,3] hydrogen shift)
CCC(=O)C(C)=O.O=C=O	327 ± 2  (loss of carbon dioxide)
CC(=O)C(=O)CC=C=O.O	334 ± 2  (loss of water)

Start: CC(C)CC(=O)N(C)C
CC(C)/C=C(\O)N(C)C	280 ± 3  ([1,3] hydrogen shift)
CC(C)/C=C(\[O-])[NH+](C)C	293 ± 3  ([1,3] hydrogen shift)
C=C(O)N(C)C.C=CC	294 ± 3  (loss of propene)
CN(C)C1(O)CC1(C)C	346 ± 3